Lowest calculated barriers found (electronic energies, gas phase; reactants and products apart; closed-shell steps only; from a machine-learned potential)

Start: CP(C)C.O=[N+]([O-])/C=C/CCl
→ CP1(C)(C)ON(/C=C/CCl)O1: activation energy 17.8 ± 0.8 kcal/mol; ΔE -18.1 ± 0.8 kcal/mol
→ CP(C)(C)=O.O=N/C=C/CCl: activation energy 29.6 ± 2.1 kcal/mol; ΔE -43.9 ± 0.8 kcal/mol

Start: N[C@]12C[C@H]1CCN2
→ CC1CCNC1=N: activation energy 42.6 ± 0.5 kcal/mol; ΔE -27.3 ± 0.5 kcal/mol
→ N=C1CCCCN1: activation energy 64.8 ± 0.5 kcal/mol; ΔE -27.8 ± 0.5 kcal/mol
→ N[C@]12[CH-][C@H]1CC[NH2+]2: activation energy 69.8 ± 0.5 kcal/mol; ΔE 65.7 ± 0.5 kcal/mol
→ N=C1CC1CCN: activation energy 72.1 ± 0.5 kcal/mol; ΔE 19.8 ± 0.5 kcal/mol
→ NC1=CCCCN1: activation energy 80.5 ± 0.5 kcal/mol; ΔE -20.1 ± 0.5 kcal/mol

Start: CO[C@H](O)[C@H](C)F
→ CC(F)C=O.CO: activation energy 49.0 ± 0.5 kcal/mol; ΔE 17.1 ± 0.5 kcal/mol
→ C=CC(O)OC.F: activation energy 61.5 ± 0.5 kcal/mol; ΔE 17.5 ± 0.5 kcal/mol
→ C/C=C(/O)OC.F: activation energy 70.9 ± 0.5 kcal/mol; ΔE 15.2 ± 0.5 kcal/mol
→ CO/C=C(\C)F.O: activation energy 74.4 ± 0.5 kcal/mol; ΔE 22.1 ± 0.5 kcal/mol
→ C/C(F)=C/O.CO: activation energy 76.0 ± 0.5 kcal/mol; ΔE 22.6 ± 0.5 kcal/mol

Start: C=CN(C)C.ClC/C=C/CCl
→ C=C[C@H](CCl)[C@H](CCl)N(C)C: activation energy 54.9 ± 0.8 kcal/mol; ΔE -18.5 ± 0.8 kcal/mol

Start: Br.N#C/C=C\CCl
→ N=C(Br)/C=C\CCl: activation energy 29.6 ± 0.5 kcal/mol; ΔE -4.4 ± 0.6 kcal/mol
→ N=C=CC(Br)CCl: activation energy 34.9 ± 0.5 kcal/mol; ΔE 4.9 ± 0.6 kcal/mol
→ N#CCC(Br)CCl: activation energy 39.1 ± 0.5 kcal/mol; ΔE -20.4 ± 0.5 kcal/mol
→ N#CC(Br)CCCl: activation energy 43.9 ± 2.1 kcal/mol; ΔE -16.6 ± 0.5 kcal/mol

Start: CN1CC(N)CN1C
→ C=NCC(N)CNC: activation energy 63.7 ± 2.1 kcal/mol; ΔE -10.7 ± 0.6 kcal/mol
→ CN1[CH-]C([NH3+])CN1C: activation energy 88.1 ± 0.6 kcal/mol; ΔE 82.0 ± 0.6 kcal/mol
→ CN(C)N(C)CC=N: activation energy 99.2 ± 0.6 kcal/mol; ΔE 14.4 ± 0.6 kcal/mol

Start: BO.C#C/C=C\CCl
→ C#CC(BO)CCCl: activation energy 18.4 ± 0.6 kcal/mol; ΔE -32.8 ± 0.6 kcal/mol
→ C=C=CC(BO)CCl: activation energy 37.6 ± 0.6 kcal/mol; ΔE -32.5 ± 0.6 kcal/mol
→ OBC=C=CCCCl: activation energy 37.8 ± 0.6 kcal/mol; ΔE -39.1 ± 0.6 kcal/mol

Start: CBC.CS(=O)(=O)/C=C/CCl
→ CB(C)OS(C)(=O)=CCCCl: activation energy 10.8 ± 0.8 kcal/mol; ΔE -20.8 ± 0.8 kcal/mol
→ CBCC(C=S(C)(=O)O)CCl: activation energy 63.5 ± 0.8 kcal/mol; ΔE 22.1 ± 0.8 kcal/mol